[1,5] hydrogen shift, calculated (gas phase, electronic energies; closed-shell steps only; machine-learned potential)

(barrier, reaction energy; kcal/mol)
- C=CNP(S)C=C → C=CP([S-])/[NH+]=C/C: 31 ± 1, +9 ± 1
- C=CC(Br)=C=CCF → C/C=C(/Br)C#CCF: 50 ± 1, 0 ± 1
- CC#CC(=O)/C=C(/C)F → C=C=C=C(O)/C=C(/C)F: 61 ± 1, +17 ± 1
- C#C/C(S)=C1\CCNC1 → C=C=C(S)C1=CNCC1: 74 ± 1, -6 ± 1
- CC1=C(N)C=C=C1 → CC1=C=CC=C1N: 75 ± 2, 0 ± 2
- CC1=CC=C2CN=CC12 → C=C1C=C[C@H]2CN=C[C@@H]12: 78 ± 1, -9 ± 1